Loss of acetaldehyde: 12 computed examples (gas phase, electronic energies; products apart; closed-shell steps only)

reaction energy in kJ/mol
COC#CC(=S)CC(C)O>>C=C(S)C#COC.CC=O  +89 ± 3
C=COC(C)(CCC)CCC>>CC/C=C(\C)CCC.CC=O  +28 ± 2
C=C[C@H](OCC)[C@H](C)CO>>C/C=C/C(C)CO.CC=O  +8 ± 2
C=COC(C)(CCC)CCC>>C=C(CCC)CCC.CC=O  +30 ± 2
CCOC1(C)COC=N1>>CC1=NCOC1.CC=O  +62 ± 3
C=CO[C@]1(C)CCN[C@@]1(C)Cl>>C=C1CCNC1(C)Cl.CC=O  +24 ± 3
COC#CC(=S)CC(C)O>>C=C1S/C1=C\OC.CC=O  +53 ± 3
C[C@H](OC[C@H](N)Cl)N(C)O>>CC=O.CN(O)CC(N)Cl  +72 ± 3
COC#CC(=S)CC(C)O>>CC=O.COC#CC(C)=S  +61 ± 3
C[C@H]([C@@H](CN)[C@@H](C)O)[C@@H](C)O>>CC=O.C[C@@H](O)[C@H](C)CCN  +63 ± 3
COCCCC(C)O>>CC=O.CCCOC  +58 ± 1
CC(O)CCCCCl>>CC=O.CCCCCl  +56 ± 2